Easiest reactions found, calculated (electronic energies, gas phase; reactants and products apart; machine-learned potential, ±0.6 kcal/mol)

From CNC(C)CC(=O)O

| product | reaction energy (kcal/mol) | barrier (kcal/mol) |
|---|---|---|
| C/C=N/C.C=C(O)O | 43.3 | 47.3 |
| C/C=N\C.C=C(O)O | 46.8 | 48.4 |
| CNC(C)C=C(O)O | 27.6 | 76.6 |
| CNC(C)C.O=C=O | -3.0 | 78.8 |
| CC1CC(=O)CN1.O | 16.3 | 87.8 |
| C/C=N/C.CC(=O)O | 16.3 | 98.4 |

From CNN1SC(C)=C1C.FC1=CSCN1

| product | reaction energy (kcal/mol) | barrier (kcal/mol) |
|---|---|---|
| C=C1SN(NC)[C@]1(C)[C@@H]1SCN[C@H]1F | -26.5 | 38.0 |
| CC1=C(C)N(NCC2(F)CSCN2)S1 | -28.3 | 76.9 |

From CCC(=O)C1=CSC1

| product | reaction energy (kcal/mol) | barrier (kcal/mol) |
|---|---|---|
| C=C(C=S)C(=O)CC | 1.3 | 29.4 |
| C/C=C(\O)C1=CSC1 | 10.8 | 72.2 |
| C=C.O=C=C1CSC1 | 41.1 | 72.4 |
| CCCC(=C=O)C=S | 0.1 | 76.1 |